Calculated relative energies of isomers, kJ/mol (gas phase, electronic energies; best shapes found; from a machine-learned potential)

isomer,energy
C/N=C1\CN=[NH+][N-]1,0
C/N=C1\CN2NN12,196 ± 2
C=C([N-]C)[N+]1=NN1,365 ± 9

isomer,energy
CC(=[OH+])N=C=NCc1ccccc1,0
CC(=O)[NH+]=C=NCc1ccccc1,14 ± 4
CC(=O)NC#[N+]/C=C1/C=CC=CC1,110 ± 4

isomer,energy
C=C(F)/N=C(\P)CC,0
CCC1(P)CC(F)=N1,5 ± 2
C=C(F)/N=C(/P)CC,9 ± 2

isomer,energy
CC(O)([SiH3])/C=C\CC=N,0
CC1([SiH3])C=CCCNO1,94 ± 3
C[C@]1([SiH3])ON2CCC[C@H]21,104 ± 3
C=CCC(C)([SiH3])ON=C,133 ± 3
C/C([SiH3])=C\CCCN=O,143 ± 3
C/C([SiH3])=C/CCCN=O,145 ± 3

isomer,energy
C/C(N)=C/C(O)=C(\Br)CO,0
CC(=N)C/C(O)=C(\Br)CO,3 ± 3
C/C=N/C/C(O)=C(\Br)CO,39 ± 3
C[C@H]1N[C@@H]1/C(O)=C(\Br)CO,73 ± 3
C/C=[NH+]\[CH-]/C(O)=C(\Br)CO,127 ± 3

isomer,energy
CC(C)C(=N)[O-],0
CC(C)=C(N)[O-],75 ± 2
CC(C)=C([NH-])O,130 ± 2